Calculated reactions and barriers (gas phase, no zero-point energy; products apart; from a machine-learned potential)

reactant: S=C=[C:1]1[N:2]2[CH2:3][C:4]12S
product: S=C=[C:1]=[N:2][C:4](S)=[CH2:3]
bonds: broken C1-C4, N2-C3
barrier: 21.8 ± 2.1 kcal/mol
reaction energy: -27.1 ± 2.1 kcal/mol

reactant: S=C=[C:1]1[N:2]2[CH2:3][C:4]12S
product: S=C=[C:1]=[C:4](S)[N:2]=[CH2:3]
bonds: broken C1-N2, C3-C4
barrier: 25.0 ± 2.1 kcal/mol
reaction energy: -36.8 ± 0.5 kcal/mol

reactant: S=[C:1]=C1[N:2]2C[C:3]12[SH:4]
product: S=[CH:1]C1=[N:2]C[C:3]1=[S:4]
bonds: broken N2-C3, S4-H5; formed C1-H5
barrier: 27.5 ± 2.1 kcal/mol
reaction energy: -40.8 ± 0.5 kcal/mol

reactant: S=C=C1[N:1]2C[C:2]12[SH:3]
product: S=C=C1[NH:1]C[C:2]1=[S:3]
bonds: broken N1-C2, S3-H4; formed N1-H4
barrier: 36.7 ± 0.5 kcal/mol
reaction energy: -36.4 ± 0.5 kcal/mol

reactant: S=[C:1]=C1[N:2]2C[C:3]12[SH:4]
product: S=[C:1]1C2=[N:2]C[CH:3]2[S:4]1
bonds: broken N2-C3, S4-H5; formed C1-S4, C3-H5
barrier: 50.0 ± 2.1 kcal/mol
reaction energy: -26.6 ± 0.5 kcal/mol

* * *

reactant: C[C@@H]([C@](C)(F)[C:2](C)=[CH2:1])[PH2:3]
product: C[C@H]1[C@](C)(F)[C:2](C)([CH3:1])[PH:3]1
bonds: broken P3-H4; formed C1-H4, C2-P3
barrier: 49.5 ± 2.1 kcal/mol
reaction energy: -9.4 ± 0.6 kcal/mol

reactant: C=C(C)[C@@:1]([C@H](C)P)([CH3:2])[F:3]
product: C=C(C)[C:1](C(C)P)=[CH2:2].[FH:3]
bonds: broken C1-F3, C2-H4; formed F3-H4
barrier: 59.7 ± 0.6 kcal/mol
reaction energy: 13.3 ± 0.6 kcal/mol

reactant: C[C@@H]([C@](C)(F)[C:2](C)=[CH2:1])[PH2:3]
product: C[C@H]1[C@](C)(F)[C@@H:2](C)[CH2:1][PH:3]1
bonds: broken P3-H4; formed C1-P3, C2-H4
barrier: 80.3 ± 0.7 kcal/mol
reaction energy: -23.6 ± 0.6 kcal/mol